Calculated reaction energies (gas phase, no zero-point energy; relative to the pair in contact; products in contact; closed-shell steps only; machine-learned potential, ±1.1 kcal/mol)

From CC#[O+].O=C(O)Cc1ccc(F)cc1

| product | reaction energy (kcal/mol) |
|---|---|
| C[C@@]1(O)OC(=[OH+])C[C@]12C=C=C(F)C=C2 | 68.9 |

From CC#[O+].O=C(O)Cc1ccc(C(F)(F)F)cc1

| product | reaction energy (kcal/mol) |
|---|---|
| CC(=O)F.O=C(O)Cc1ccc([C+](F)F)cc1 | 9.1 |